Computed reactions, easiest found (electronic energies, gas phase; reactants and products apart; machine-learned potential, ±0.02 eV)

C#CCC(=O)OC.Oc1ccccc1

| product | barrier (eV) | reaction energy (eV) | kind |
|---|---|---|---|
| C=C(CC(=O)OC)C1C=CC=CC1=O | 1.43 | -0.92 | addition |
| COC(=O)C/C=C/C1C=CC=CC1=O | 1.57 | -0.84 | addition |
| C#CC(C(=O)OC)C1(O)C=CCC=C1 | 2.64 | 0.58 | addition |

* * *

C=P.CC(=O)OC[SiH3]

| product | barrier (eV) | reaction energy (eV) | kind |
|---|---|---|---|
| C=C(OC[SiH3])OPC | 1.38 | -0.30 | addition |
| CC(=O)OC[SiH2]CP | 1.50 | -1.52 | addition |
| CC(=O)CPOC[SiH3] | 1.61 | -0.99 |  |
| CC1(O[SiH3])CPCO1 | 1.78 | -2.10 |  |
| C=POC(C)OC[SiH3] | 1.95 | -0.45 | addition |
| C=PC(C)(O)OC[SiH3] | 2.20 | 0.17 | addition |
| C=POC[SiH3].CC=O | 2.25 | 0.13 |  |